Calculated reactions, lowest barriers found (electronic energies, gas phase; reactants and products apart; closed-shell steps only)

C=C=NC(F)=C=C(F)CN

| product | barrier (kJ/mol) | reaction energy (kJ/mol) |
|---|---|---|
| C=C1[N-]C(F)=C=C(F)C[NH2+]1 | 80 ± 3 | 48 ± 3 |
| C=C[N-]C(F)=C=C(F)C=[NH2+] | 175 ± 3 | 16 ± 3 |
| C#C/N=C(F)\C=C(\F)CN | 184 ± 3 | -68 ± 3 |
| C=C(F)/N=C(/F)C#CCN | 188 ± 3 | -75 ± 3 |
| C#CN=C=C=C(F)CN.F | 312 ± 3 | 109 ± 3 |

CC1(C(=S)CF)CC1

| product | barrier (kJ/mol) | reaction energy (kJ/mol) |
|---|---|---|
| CC1=C(CF)SCC1 | 174 ± 9 | -97 ± 2 |
| C=C/C(C)=C(\S)CF | 193 ± 9 | -25 ± 2 |
| C=C(CC)C(=S)CF | 256 ± 9 | -27 ± 2 |
| CC1(CCF)CC1=S | 384 ± 3 | 38 ± 2 |

CC1CCCS1.CCNC=N

| product | barrier (kJ/mol) | reaction energy (kJ/mol) |
|---|---|---|
| CCN[C@H](N)C[C@H]1CCCS1 | 330 ± 3 | -30 ± 3 |

BCN1S/C1=C/C

| product | barrier (kJ/mol) | reaction energy (kJ/mol) |
|---|---|---|
| C[C@H]1BCN2S[C@@H]12 | 136 ± 3 | 61 ± 2 |

CC1=C2CN[C@H](C)[C@H]12

| product | barrier (kJ/mol) | reaction energy (kJ/mol) |
|---|---|---|
| C=C1C=C1C.CC=N | 192 ± 3 | 70 ± 2 |
| C=N[C@H](C)[C@H]1C=C1C | 244 ± 2 | -8 ± 2 |

CC[C@H](S)O[C@@H]1CNCN1

| product | barrier (kJ/mol) | reaction energy (kJ/mol) |
|---|---|---|
| C1=NCNC1.CCC(O)S | 202 ± 3 | 56 ± 3 |
| C=N[C@@H](CN)O[C@@H](S)CC | 262 ± 3 | 44 ± 3 |
| CCC(S)O/C=N\CNC | 429 ± 3 | 42 ± 3 |

O=C1NC=CCC1(Cl)Cl

| product | barrier (kJ/mol) | reaction energy (kJ/mol) |
|---|---|---|
| OC1=NC=CCC1(Cl)Cl | 198 ± 3 | 50 ± 3 |
| [O-]C1=C(Cl)CC(Cl)C=[NH+]1 | 212 ± 9 | 162 ± 3 |
| Cl.O=c1[nH]cccc1Cl | 215 ± 3 | -13 ± 3 |
| N=C/C=C\C(Cl)(Cl)C=O | 294 ± 3 | 150 ± 3 |
| C=C/C=[NH+]\C([O-])=C(Cl)Cl | 296 ± 3 | 245 ± 3 |
| O=C1N=CCCC1(Cl)Cl | 346 ± 3 | 43 ± 3 |
| O=C=N/C=C\CC(Cl)Cl | 439 ± 3 | 42 ± 3 |

C[C@]1(F)CCC[C@@H]1C(=O)F

| product | barrier (kJ/mol) | reaction energy (kJ/mol) |
|---|---|---|
| CC1=C(C(=O)F)CCC1.F | 220 ± 3 | 44 ± 3 |
| C/C(F)=C/CC/C=C(\O)F | 319 ± 3 | 169 ± 3 |

C=C(N)C(=C)N(C)C(=O)O

| product | barrier (kJ/mol) | reaction energy (kJ/mol) |
|---|---|---|
| C=C(N)/C(C)=N\C.O=C=O | 125 ± 3 | -6 ± 3 |
| C=C1N(C)C(=O)OC1(C)N | 129 ± 3 | -82 ± 3 |
| CN(C(=O)O)C1=C(N)CC1 | 165 ± 3 | 15 ± 3 |
| C=C(C(C)=N)N(C)C(=O)O | 268 ± 3 | -14 ± 3 |

C=C=C(CCO)OCO

| product | barrier (kJ/mol) | reaction energy (kJ/mol) |
|---|---|---|
| C=CC(=O)CCO.C=O | 131 ± 2 | -42 ± 2 |
| C=CC(=C)OCO.C=O | 161 ± 2 | 25 ± 2 |
| CC#CCCO.O=CO | 193 ± 2 | -51 ± 2 |
| C=C=C(O)CCO.C=O | 220 ± 2 | 71 ± 2 |
| C=C=C(C=C)OCO.O | 293 ± 2 | 47 ± 2 |

CN=C=C=C(C)CCl

| product | barrier (kJ/mol) | reaction energy (kJ/mol) |
|---|---|---|
| C=N[C]/C=C(/C)CCl | 225 ± 3 | 22 ± 2 |
| C=N[C]/C=C(\C)CCl | 226 ± 3 | 24 ± 2 |
| C=C(C)C#CN(C)Cl | 270 ± 9 | 115 ± 2 |
| CNC#C/C(C)=C/Cl | 272 ± 2 | -2 ± 2 |
| C=C(C#CNC)CCl | 282 ± 2 | 6 ± 2 |
| C=NC#CC(C)CCl | 300 ± 2 | -3 ± 2 |

C=C/C(C)=C(/C)CF

| product | barrier (kJ/mol) | reaction energy (kJ/mol) |
|---|---|---|
| C/C=C(C)\C(C)=C\F | 152 ± 2 | -9 ± 2 |
| CC1=CCC1(C)CF | 175 ± 2 | 18 ± 2 |
| C=C(C)/C(C)=C\CF | 224 ± 2 | -1 ± 2 |
| C=CC(=C)C(=C)C.F | 281 ± 2 | 43 ± 2 |
| C/C(=C/F)C1(C)CC1 | 286 ± 9 | 28 ± 2 |
| C=C(CF)/C(C)=C\C | 294 ± 2 | 2 ± 2 |
| C=C[C@]1(C)[C@H](C)[C@H]1F | 323 ± 2 | 42 ± 2 |